Easiest reactions found, calculated (gas phase, electronic energies; relative to separate molecules; products apart, ions in contact; closed-shell steps only)

product, barrier, reaction energy (kcal/mol)

# CC[C@H](O)[C@H](F)CS
CC/C(O)=C/CS.F	62.1 ± 0.6	+7.8 ± 0.6  (loss of hydrogen fluoride)
CC/C=C(\F)CS.O	76.0 ± 0.6	+13.0 ± 0.6  (loss of water)
C=C(F)C(O)CC.S	82.3 ± 2.1	+20.6 ± 0.6  (loss of hydrogen sulfide)
CC.O=CC(F)CS	89.5 ± 0.6	+17.3 ± 0.6  (loss of ethane)
C=S.CCC(O)CF	90.3 ± 0.6	+28.6 ± 0.6
CCC=O.FCCS	96.8 ± 0.6	+16.3 ± 0.6

* * *

# COOCPNN
C=O.COPNN	33.0 ± 2.1	-56.8 ± 0.5  (loss of formaldehyde)
C[O-].N/[NH+]=P/CO	41.1 ± 0.6	+4.6 ± 2.1  (loss of methoxide)
COOC[P-]N[NH3+]	41.4 ± 0.5	+33.4 ± 0.5  ([1,3] hydrogen shift)
COOCP=N.N	50.2 ± 0.5	-9.9 ± 0.5  (loss of ammonia)

* * *

# NCOC(=O)CBr
C=N.O=C(O)CBr	26.6 ± 0.5	+20.1 ± 0.5
OC1(CBr)NCO1	68.3 ± 0.5	+24.9 ± 0.5
NCO/C(O)=C\Br	69.6 ± 0.5	+28.1 ± 0.5  ([1,3] hydrogen shift)

* * *

# CC1(C)CCC(=O)C1F
C=C(C)CC/C(O)=C\F	70.0 ± 0.6	+31.6 ± 0.6
C=C(C)CC/C(O)=C/F	71.9 ± 0.6	+27.5 ± 0.6
C/C=C(/C)CCC(=O)F	73.5 ± 0.6	+0.1 ± 0.6
CCC(C)(C)C(F)=C=O	84.6 ± 0.6	+32.9 ± 0.6
C=CC(C)(C)C(F)C=O	88.2 ± 0.6	+23.8 ± 0.6
CC(C)(CF)CC=C=O	88.4 ± 0.6	+19.6 ± 0.6

* * *

# C=C1NN1CC.FC1=NCN=N1
CCN1NC1(C)n1ncnc1F	18.4 ± 0.8	-56.2 ± 0.8  (addition)
CCN1N=C1CN1CN=C(F)N1	27.6 ± 0.9	-8.6 ± 0.8  (addition)
CCN1NC12CN1CN2C(F)=N1	30.7 ± 0.9	-14.7 ± 0.8  ([4+2] cycloaddition)

* * *

# [O-]CCC([SiH3])Cl
OCC[C-]([SiH3])Cl	8.7 ± 0.4	+1.6 ± 0.4  ([1,4] hydrogen shift)
C=C[SiH3].C=O.[Cl-]	12.6 ± 0.4	-21.2 ± 0.4
OC/C=C/[SiH3].[Cl-]	30.1 ± 0.4	-33.7 ± 0.4  (loss of chloride)
C1CO1.[SiH3][CH-]Cl	52.4 ± 0.4	+42.7 ± 0.4
O[CH-]CC([SiH3])Cl	58.0 ± 0.4	+31.6 ± 0.4  ([1,2] hydrogen shift)

* * *

# C=C1OS/C1=C(\N)CC
C=C([O-])C(=S)C(=[NH2+])CC	21.1 ± 2.1	-0.7 ± 2.1  (ring opening)
C[CH-]/C(N)=C1/[S+]2OC12C	36.7 ± 0.6	-3.6 ± 0.6
NC1CCCC23O[S+]2[C-]13	81.7 ± 2.1	-10.2 ± 0.6

* * *

# CO[C@H](C)C[C@H](O)CN(C)N
C/N=C\[C@@H](O)C[C@@H](C)OC.N	70.2 ± 0.8	-4.7 ± 0.8  (loss of ammonia)
C/C=C\C(O)CN(C)N.CO	72.5 ± 0.8	+18.2 ± 0.8  (loss of methanol)